Calculated reactions, lowest barriers found (electronic energies, gas phase; products apart; ±0.6 kcal/mol)

From CCSN(C)C(C)(O)S
  CCSN(C)C(C)=O.S   barrier 22.4 kcal/mol, energy change -6.3 kcal/mol
  CC(O)=S.CCSNC   barrier 29.2 kcal/mol, energy change 5.9 kcal/mol
  CCSN(C)C(C)=S.O   barrier 40.7 kcal/mol, energy change -2.3 kcal/mol
  CC(=O)S.CCSNC   barrier 41.3 kcal/mol, energy change 4.0 kcal/mol
  CC=S.CNC(C)(O)S   barrier 59.1 kcal/mol, energy change 12.4 kcal/mol